Isomers, calculated energies in eV (gas phase, no zero-point energy; best shapes found)

CCC(=S)OB(N)[SiH](O)CC < CCC(=S)OB(N)[SiH](C)CO < CC[C@H]1OB(N)[Si@H](C)COS1
0.00, 1.51 ± 0.03, 1.90 ± 0.03

---

C=C/C=C(/Br)CC < CCC1=CC(Br)C1 < CCC1(Br)C=CC1
0.00, 0.32 ± 0.02, 0.38 ± 0.02

---

CSC(=O)C(O)CS < CS/C(O)=C(/O)CS < C[SH+]/C([O-])=C(/O)CS
0.00, 0.66 ± 0.02, 2.20 ± 0.03

---

COC(=C(C)C)C(C)C < C/C=C(\COC)C(C)C < CO[C@]1(C(C)C)C[C@@H]1C
0.00, 0.12 ± 0.02, 0.31 ± 0.02

---

CC/C=C\C(F)CC < CCC[C@H]1CC[C@@H]1F < CC[C@H](F)[C@H]1C[C@H]1C
0.00, 0.10 ± 0.02, 0.21 ± 0.02

---

CN(C)C(C(=O)O)C(=O)O < CN(C)C(C(=O)O)=C(O)O < CN(C)C1C(=O)OC1(O)O < CN1CC(O)(O)C1C(=O)O
0.00, 0.19 ± 0.03, 0.74 ± 0.03, 0.80 ± 0.03

---

Oc1c[nH]oc1=S < O=C1CNOC1=S < O=C1CN2OC12S
0.00, 0.42 ± 0.02, 1.57 ± 0.02

---

C[C@H]1[C@H](N)CC(=O)[C@H]1N < CC(=O)[C@@H](N)[C@@H](C)C=N < CCC(N)C(=O)CC=N < C=C(O)[C@@H](N)[C@@H](C)C=N < C[C@@H]1[C@H](N)[C@@H](C=O)[C@H]1N
0.00, 0.48 ± 0.03, 0.64 ± 0.03, 0.90 ± 0.03, 1.09 ± 0.03

---

CC1=CC(=O)N(C)CC1 < C=CC1CC(=O)N(C)C1 < C[C@H]1[C@H]2CN(C)C(=O)[C@@H]12 < C[C@@H]1C2=C(O)N(C)C[C@@H]21
0.00, 0.27 ± 0.03, 0.46 ± 0.03, 2.90 ± 0.03

---

CC1=NC=[NH+][BH2-]1 < BC1=NCNC1 < BC(=C)N1CN1 < BC(=C)[N-][NH+]=C < C=[NH+]N1[BH2-]C1=C
0.00, 1.62 ± 0.02, 3.43 ± 0.02, 3.47 ± 0.02, 3.75 ± 0.02